[4+2] cycloaddition, calculated (electronic energies, gas phase; relative to separate molecules; machine-learned potential)

reaction energy, barrier in kJ/mol
C=C/C=C/OC.N#C[SiH3] → COC1C=CCC([SiH3])=N1: -47 ± 3, 110 ± 3
C=C(C)C#N.c1ccoc1 → C[C@]1(C#N)C[C@H]2C=C[C@@H]1O2: -50 ± 3, 89 ± 3
C=CC#N.C=COC → COC1CCC=C=N1: +55 ± 2, 127 ± 2
C=C/C=C/OC.N#COc1ccccc1 → CO[C@H]1C=CC[C@@]2(OC#N)C=CC=C[C@@H]12: -34 ± 4, 157 ± 5
C=CC(=C)C.N#CCF → CC1=CCN=C(CF)C1: -119 ± 3, 111 ± 3
C=CC(=C)OC.N#CC(=O)O → COC1=CCC(C(=O)O)=NC1: -135 ± 3, 107 ± 3
C#CC#N.c1cc[nH]c1 → C1=C=N[C@H]2NC=C[C@H]2C=1: +174 ± 3, 176 ± 3
C1=CCC=C1.C[Si](C)(C)C#N → C[Si](C)(C)C1=N[C@H]2C=C[C@@H]1C2: +33 ± 3, 120 ± 3
C=CC=C.N#Cc1ccncc1 → N#CC1=CC=N[C@H]2CC=CC[C@@H]12: -58 ± 4, 142 ± 4
C=C(C)C#N.C=CC=C → C=C(C)C1=NCC=CC1: -100 ± 3, 130 ± 3